Computed reactions, easiest found (gas phase, no zero-point energy; products apart; closed-shell steps only; ±0.6 kcal/mol)

reactant: CN[C@H](C)[C@H](C)ON
product: C=CC(C)NC.NO
reaction energy: +18.6 kcal/mol
barrier: 69.8 kcal/mol